Calculated reactions (gas phase, no zero-point energy; products apart, ions in contact; from a machine-learned potential)

reactant: C[C@]1(N)C[C@@H:1]2C=[C:2](N)[C@@]1(C)[S:3]2
product: C[C@]1(N)C[CH:1]=C[C@:2]2(N)[C@@]1(C)[S:3]2
bonds: broken C1–S3; formed C2–S3
barrier: 134 ± 3 kJ/mol
reaction energy: -9 ± 3 kJ/mol

reactant: C[C@:1]1([NH2:2])C[C@@H]2C=C(N)[C@@:3]1(C)S2
product: C[C:1](C[C@@H]1C=C(N)[C@@H:3](C)S1)=[NH:2]
bonds: broken C1–C3, N2–H4; formed C3–H4
barrier: 352 ± 3 kJ/mol
reaction energy: -8 ± 3 kJ/mol

reactant: C[C@@]12S[C@@H](C=C1N)[CH2:3][C@:1]2(C)[NH2:2]
product: C[C@@]1([C:1](C)=[NH:2])S[C@H]([CH3:3])C=C1N
bonds: broken C1–C3, N2–H4; formed C3–H4
barrier: 388 ± 3 kJ/mol
reaction energy: -21 ± 3 kJ/mol

* * *

reactant: C[CH2:1][CH:2](c1ccccc1)[Cl:3]
product: C/[CH:1]=[CH:2]/c1ccccc1.[ClH:3]
bonds: broken C1–H4, C2–Cl3; formed Cl3–H4
barrier: 214 ± 3 kJ/mol
reaction energy: 67 ± 3 kJ/mol

reactant: Cl[CH:3](c1cccc[cH:4]1)[CH2:2][CH3:1]
product: Cl/[CH:3]=C1/C=CC=C[CH2:4]1.[CH2:1]=[CH2:2]
bonds: broken C1–H5, C2–C3; formed C4–H5
barrier: 327 ± 3 kJ/mol
reaction energy: 238 ± 3 kJ/mol

reactant: C[CH2:1]C(Cl)[c:2]1cc[cH:3]cc1
product: C[C@H:1]1[C@H](Cl)[C:2]12C=C[CH2:3]C=C2
bonds: broken C1–H4; formed C1–C2, C3–H4
barrier: 375 ± 3 kJ/mol
reaction energy: 175 ± 3 kJ/mol

* * *

reactant: C#CCC(Cl)[CH2:2][CH2:1][N+:3](=O)[O-:4]
product: C#CCC(Cl)[CH:2]=[CH2:1].O=[N:3][OH:4]
bonds: broken C1–N3, C2–H5; formed O4–H5
barrier: 215 ± 3 kJ/mol
reaction energy: 87 ± 3 kJ/mol

reactant: C#C[CH2:3]C(Cl)CC[N+](=[O:1])[O-:2]
product: C#C[C@H:3]1[C@H](Cl)CCN([OH:2])[O:1]1
bonds: broken C3–H4; formed O1–C3, O2–H4
barrier: 236 ± 9 kJ/mol
reaction energy: 46 ± 3 kJ/mol

reactant: C#C[CH2:3]C(Cl)CC[N+](=[O:1])[O-:2]
product: C#C[C@@H:3]1[C@H](Cl)CCN([OH:2])[O:1]1
bonds: broken C3–H4; formed O1–C3, O2–H4
barrier: 264 ± 9 kJ/mol
reaction energy: 48 ± 3 kJ/mol

reactant: C#CCC(Cl)C[CH2:1][N+:2](=O)[O-:3]
product: C#CCC(Cl)C[CH2:1][O:3][N:2]=O
bonds: broken C1–N2; formed C1–O3
barrier: 283 ± 3 kJ/mol
reaction energy: 17 ± 3 kJ/mol

reactant: C#CC[CH:1](CC[N+](=O)[O-:3])[Cl:2]
product: C#CC[CH:1]1CC[N+](=O)[O:3]1.[Cl-:2]
bonds: broken C1–Cl2; formed C1–O3
barrier: 284 ± 3 kJ/mol
reaction energy: 139 ± 3 kJ/mol

* * *

reactant: FC(F)(F)c1ccc(CC[CH:1]([Cl:2])[NH2:3])cc1
product: FC(F)(F)c1ccc(CC[CH:1]=[NH:3])cc1.[ClH:2]
bonds: broken C1–Cl2, N3–H4; formed Cl2–H4
barrier: 126 ± 4 kJ/mol
reaction energy: 82 ± 4 kJ/mol

reactant: FC(F)(F)c1ccc(C[CH2:1][CH:2](Cl)[NH2:3])cc1
product: Cl[CH:2]=[NH:3].FC(F)(F)c1ccc(C[CH3:1])cc1
bonds: broken C1–C2, N3–H4; formed C1–H4
barrier: 477 ± 4 kJ/mol
reaction energy: 94 ± 4 kJ/mol